Isomers by computed energy, kJ/mol (gas phase, no zero-point energy; best shapes found; machine-learned potential, ±3 kJ/mol)

| isomer | energy |
|---|---|
| CN1C(=S)C(F)=C(Cl)C1(C)Cl | 0 |
| CN1C(Cl)=C(F)C(=S)C1(C)Cl | 53 |
| C[C@]1(Cl)N2CC(S)=C(F)[C@]21Cl | 120 |
| C=NC(C)(Cl)/C(Cl)=C(/F)C=S | 154 |
| CN1[C@](C)(Cl)[C@]1(Cl)C(F)=C=S | 245 |

| isomer | energy |
|---|---|
| O=C=C1C=CBC1 | 0 |
| O=CC1=CBC=C1 | 59 |
| [O+]#CC1=C[BH-]=CC1 | 99 |
| B=Cc1ccoc1 | 140 |
| O=CC1=CC=BC1 | 160 |
| O=CC1=CCB=C1 | 181 |